Easiest reactions found, calculated (electronic energies, gas phase; products apart; closed-shell steps only)

Reactions of O=C=C(F)C1=C(N=O)CC1
1. O=C1C(F)=C2CCC2=[N+]1[O-]; reaction energy -0.51 ± 0.03 eV, activation energy 0.21 ± 0.03 eV  (ring closure (ring of 5))
2. O=C1C(F)=C2CC=C2N1O; reaction energy -0.89 ± 0.03 eV, activation energy 2.64 ± 0.09 eV
3. O=C1CCC2=NOC2=C1F; reaction energy -1.38 ± 0.03 eV, activation energy 3.00 ± 0.03 eV
4. O=C/C(F)=C1/CC=C1N=O; reaction energy -0.15 ± 0.09 eV, activation energy 3.35 ± 0.09 eV  ([1,5] hydrogen shift)
Reactions of C[Si@@H]1CS[C@@H](O)O1
1. C[SiH](CS)OC=O; reaction energy -0.23 ± 0.02 eV, activation energy 1.71 ± 0.02 eV
Reactions of CNC/N=C(\C)C(C)N
1. C=N.C=N[C@@H](C)[C@@H](C)N; reaction energy 0.92 ± 0.03 eV, activation energy 2.33 ± 0.03 eV
2. CNCN/C(C)=C(\C)N; reaction energy 0.18 ± 0.03 eV, activation energy 2.89 ± 0.03 eV  ([1,3] hydrogen shift)
3. C/N=C(\C)C(C)N.C=N; reaction energy 0.78 ± 0.03 eV, activation energy 3.50 ± 0.09 eV
Reactions of COC1(C)CN=C(C)C1=O
1. C=O.CC1=NCC(C)=C1O; reaction energy 0.71 ± 0.03 eV, activation energy 2.34 ± 0.03 eV  (loss of formaldehyde)
2. C=C1CN=C(C)C1=O.CO; reaction energy 0.67 ± 0.03 eV, activation energy 2.93 ± 0.03 eV  (loss of methanol)
3. COC1(C)C=[NH+]C(C)=C1[O-]; reaction energy 1.13 ± 0.03 eV, activation energy 3.03 ± 0.03 eV  ([1,2] hydrogen shift)
4. C=C(C/N=C(/C)C=O)OC; reaction energy 1.13 ± 0.03 eV, activation energy 3.65 ± 0.03 eV
5. COC1(C)C=NC(C)=C1O; reaction energy 0.55 ± 0.03 eV, activation energy 4.40 ± 0.03 eV  ([1,5] hydrogen shift)
Reactions of C#CC1=C(C)NC(C=C)O1
1. C#C/C([O-])=C(C)/[NH+]=C/C=C; reaction energy 0.13 ± 0.03 eV, activation energy 0.91 ± 0.03 eV  (ring opening)
2. C[C@@]12N[C@H]3OC1=C=CC[C@H]32; reaction energy 1.63 ± 0.03 eV, activation energy 2.48 ± 0.03 eV
3. C#C[C@@]12C[C@@H]1N[C@@H](C=C)O2; reaction energy 0.74 ± 0.03 eV, activation energy 3.34 ± 0.09 eV
Reactions of CS/C=C(\O)C(C)(N)CN
1. C=N.CSC/C(O)=C(\C)N; reaction energy 1.09 ± 0.03 eV, activation energy 2.32 ± 0.03 eV
2. C.CC(N)(CN)C(=O)C=S; reaction energy 0.65 ± 0.03 eV, activation energy 2.66 ± 0.03 eV  (loss of methane)
3. C[C@@H]1S[C@@]1(O)[C@@](C)(N)CN; reaction energy -0.14 ± 0.03 eV, activation energy 3.06 ± 0.09 eV
4. CN.CS/C=C(\O)C(C)=N; reaction energy 0.67 ± 0.03 eV, activation energy 4.30 ± 0.03 eV  (loss of methylamine)
Reactions of CC12CN1NS2
1. CC1=[S+]N[N-]C1; reaction energy 0.29 ± 0.09 eV, activation energy 0.53 ± 0.02 eV  (ring opening)
2. CC(=S)CN=N; reaction energy -1.28 ± 0.02 eV, activation energy 0.89 ± 0.09 eV
3. CC1=[N+](N[S-])C1; reaction energy 1.39 ± 0.02 eV, activation energy 1.83 ± 0.09 eV  (ring opening)
Reactions of CSC(C)(N)CN=N
1. C=NN.CSC(C)=N; reaction energy 0.51 ± 0.02 eV, activation energy 1.77 ± 0.02 eV
2. CC(=N)CN=N.CS; reaction energy 0.84 ± 0.02 eV, activation energy 2.16 ± 0.02 eV  (loss of methanethiol)
3. C=C(N)SC.C=NN; reaction energy 0.89 ± 0.02 eV, activation energy 2.31 ± 0.02 eV
4. CSC(C)(N)/C=N/N; reaction energy -0.20 ± 0.02 eV, activation energy 2.85 ± 0.02 eV  ([1,3] hydrogen shift)
Reactions of C=C[C@@H](N)[C@H](O)[SiH3]
1. N[C@@H]1CC[SiH2][C@H]1O; reaction energy -0.91 ± 0.02 eV, activation energy 2.57 ± 0.02 eV
2. C=CC(N)C[SiH2]O; reaction energy -2.05 ± 0.02 eV, activation energy 2.64 ± 0.02 eV
3. C/C=C/N.OC=[SiH2]; reaction energy 1.75 ± 0.02 eV, activation energy 2.77 ± 0.02 eV
4. C[C@@H]1O[C@H]([SiH3])[C@@H]1N; reaction energy 0.29 ± 0.02 eV, activation energy 3.09 ± 0.02 eV
5. C=CC(N)C=[SiH2].O; reaction energy 1.27 ± 0.02 eV, activation energy 3.11 ± 0.02 eV  (loss of water)
6. N[C@@H]1CCO[C@@H]1[SiH3]; reaction energy -0.34 ± 0.02 eV, activation energy 3.31 ± 0.02 eV
7. C=CCN.O=C[SiH3]; reaction energy 1.03 ± 0.02 eV, activation energy 4.15 ± 0.02 eV
8. C=C.N=CC(O)[SiH3]; reaction energy 0.82 ± 0.02 eV, activation energy 4.68 ± 0.02 eV  (loss of ethylene)
Reactions of O=C1CCC(Br)O1
1. O=CCCC(=O)Br; reaction energy 0.51 ± 0.02 eV, activation energy 1.67 ± 0.02 eV
2. Br.O=C1CC=CO1; reaction energy 0.91 ± 0.02 eV, activation energy 2.01 ± 0.02 eV  (loss of hydrogen bromide)
3. O=C1CC(Br)CO1; reaction energy 0.12 ± 0.02 eV, activation energy 3.08 ± 0.02 eV
4. OC1=CCC(Br)O1; reaction energy 1.04 ± 0.02 eV, activation energy 3.52 ± 0.02 eV  ([1,3] hydrogen shift)
Reactions of CCOC1=NC1
1. C=C.O=C1CN1; reaction energy 0.50 ± 0.02 eV, activation energy 2.10 ± 0.02 eV  (loss of ethylene)
2. C=C.CN=C=O; reaction energy -1.07 ± 0.02 eV, activation energy 2.37 ± 0.02 eV  (loss of ethylene)
3. CCOCC#N; reaction energy -1.35 ± 0.02 eV, activation energy 2.70 ± 0.09 eV
4. CCN1CC1=O; reaction energy -0.54 ± 0.02 eV, activation energy 2.80 ± 0.02 eV  ([1,3] shift of a group)
Reactions of O=C1OC2=C1N2
1. N=C1OC1=C=O; reaction energy -2.77 ± 0.02 eV, activation energy 0.04 ± 0.02 eV